Calculated reaction path (gas phase, no zero-point energy; from a machine-learned potential, ±6 kJ/mol)

C/C=C(\[SiH2]OC)SC → CO[SiH2]C(=S)C(C)C ([1,3] shift of a group)

20
reactant, positions in Å
C -1.59 -1.50 0.62
C -1.13 -0.07 0.65
C 0.15 0.32 0.59
Si 1.59 -0.88 0.48
O 1.55 -1.75 -0.90
C 1.49 -1.11 -2.17
S 0.69 1.99 0.61
C -0.84 2.92 0.73
H -2.13 -1.75 1.54
H -0.77 -2.20 0.51
H -2.28 -1.66 -0.21
H -1.92 0.67 0.72
H 1.54 -1.87 1.57
H 2.82 -0.06 0.56
H 2.34 -0.43 -2.30
H 0.57 -0.53 -2.27
H 1.52 -1.87 -2.93
H -1.36 2.69 1.66
H -1.49 2.71 -0.12
H -0.56 3.97 0.72

20
transition state, 312 kJ/mol above the reactant
C -1.43 -1.33 1.63
C -0.92 -0.00 1.17
C 0.24 0.24 0.50
Si 1.65 -0.99 0.28
O 1.95 -1.30 -1.29
C 2.48 -0.35 -2.20
S 0.69 1.78 -0.11
C -2.52 2.15 -0.26
H -1.42 -1.40 2.72
H -0.86 -2.16 1.23
H -2.47 -1.44 1.32
H -1.51 0.86 1.47
H 1.31 -2.30 0.86
H 2.83 -0.39 0.94
H 3.42 0.07 -1.83
H 1.78 0.46 -2.38
H 2.67 -0.86 -3.14
H -3.34 1.97 0.42
H -2.27 1.42 -1.00
H -2.07 3.13 -0.30

20
product, -1 kJ/mol relative to the reactant
C -1.42 -0.49 2.09
C -1.27 0.40 0.85
C 0.19 0.67 0.60
Si 1.40 -0.67 0.03
O 1.60 -0.56 -1.59
C 2.26 0.52 -2.23
S 0.83 2.17 0.69
C -1.89 -0.26 -0.38
H -1.01 -0.01 2.97
H -0.91 -1.45 1.94
H -2.48 -0.70 2.26
H -1.76 1.35 1.04
H 0.87 -2.02 0.27
H 2.67 -0.45 0.75
H 3.21 0.74 -1.74
H 1.64 1.41 -2.21
H 2.45 0.23 -3.26
H -2.96 -0.43 -0.21
H -1.43 -1.23 -0.58
H -1.78 0.36 -1.26

Bond lengths, start to saddle to product (Å; atoms in order): S7–C8 1.79, 3.24, 3.80; C2–C8 3.00, 3.05, 1.53